Substituent effects on [R]NC(=O)NC(C)=O ([1,3] hydrogen shift), calculated (gas phase, electronic energies; closed-shell steps only; lowest routes found; ±0.03 eV)

R = 2-hydroxyethyl: CC(=O)NC(=O)NCCO → CC(=O)/N=C(/O)NCCO

| R | barrier (eV) | reaction energy (eV) |
|---|---|---|
| isopropyl | 1.80 | +0.62 |
| 2-hydroxyethyl | 1.83 | +0.66 |
| H | 1.83 | +0.60 |
| hydroxy | 1.87 | +0.63 |
| ethynyl | 1.90 | +0.64 |